Computed activation energies (gas phase, electronic energies; relative to separate molecules; closed-shell steps only)

reactant: C=CCC(O)(O)C(C)C
product: C=CCC(=O)C(C)C.O
barrier: 44.9 ± 0.4 kcal/mol

reactant: C=CCC(O)(O)C(C)C
product: C=CC.CC(C)=C(O)O
barrier: 67.2 ± 0.4 kcal/mol

reactant: C=CCC(O)(O)C(C)C
product: CC(C)C(=O)CCCO
barrier: 75.7 ± 0.4 kcal/mol

reactant: C=CCC(O)(O)C(C)C
product: C=CC.CC(C)C(=O)O
barrier: 77.0 ± 0.4 kcal/mol

reactant: C=CCC(O)(O)C(C)C
product: C=CCC(=O)O.CCC
barrier: 83.9 ± 0.4 kcal/mol

reactant: CC(=N)C1=C(C)S[C@@H]2[C@@H](N)[Si@H]12
product: CC(=N)C1=[Si-]C(N)C[S+]=C1C
barrier: 29.6 ± 0.8 kcal/mol

reactant: CC(=N)C1=C(C)S[C@@H]2[C@@H](N)[Si@H]12
product: CC(=N)C1=C(C)SC[SiH]1C=N
barrier: 42.7 ± 0.8 kcal/mol

reactant: CCC1=C(C#N)CCS1
product: C/C=C1\SCCC1=C=N
barrier: 64.9 ± 0.6 kcal/mol

reactant: CCC1=C(C#N)CCS1
product: CCC1=[S+][CH-]CC1C#N
barrier: 69.0 ± 0.7 kcal/mol

reactant: CCC1=C(C#N)CCS1
product: C/C=C1/SCCC1=C=N
barrier: 69.6 ± 0.7 kcal/mol

reactant: CCC1=C(C#N)CCS1
product: C/C=C(/C#N)C(=S)CC
barrier: 73.7 ± 0.6 kcal/mol

reactant: CCC1=C(C#N)CCS1
product: C=CC(C#N)C(=S)CC
barrier: 80.3 ± 0.7 kcal/mol

reactant: CCC1=C(C#N)CCS1
product: N=C=C1CCSC12CC2
barrier: 88.0 ± 2.1 kcal/mol

reactant: CCC1=C(C#N)CCS1
product: N=C1CCC2=C1CCS2
barrier: 96.4 ± 0.6 kcal/mol

reactant: CC1=NNC1C.Cn1nnc(N)c1CN
product: C[C@@H]1NN[C@@]1(C)[C@@]1(N)N=NN(C)/C1=C/N
barrier: 39.2 ± 1.1 kcal/mol